Isomers, calculated energies in kcal/mol (gas phase, no zero-point energy; best shapes found)

| isomer | energy |
|---|---|
| O=C(O)CC(=O)OC1CCC1 | 0.0 |
| O=C1CC(O)(O)C2(CCC2)O1 | 6.6 ± 0.4 |
| O=C(C=C(O)O)OC1CCC1 | 8.0 ± 0.4 |
| O=C(O)/C=C(\O)OC1CCC1 | 8.4 ± 0.4 |

---

| isomer | energy |
|---|---|
| CC#CCC(N)=O | 0.0 |
| CC#CC(O)C=N | 30.4 ± 0.5 |
| CC=C=COC=N | 31.9 ± 0.5 |
| C=C=C=CC(N)O | 39.9 ± 0.5 |
| CC#C[C@@H]1O[C@@H]1N | 40.4 ± 0.5 |
| CC1=C=CC(N)O1 | 53.8 ± 0.5 |

---

| isomer | energy |
|---|---|
| CC1=CN=CC1(C)N | 0.0 |
| C=C1C=NCC1(C)N | 0.3 ± 0.6 |
| C=C(/C=N\C)C(C)=N | 17.0 ± 0.6 |
| C=NCC(=C)C(=C)N | 21.0 ± 0.6 |
| C=C1[CH-]N=CC1(C)[NH3+] | 53.8 ± 0.6 |

---

| isomer | energy |
|---|---|
| CCCNC(O)Br | 0.0 |
| CCCC(O)NBr | 18.6 ± 0.5 |
| CCCC(Br)NO | 31.8 ± 0.5 |

---

| isomer | energy |
|---|---|
| C[C@@H]1OC=C(S)C[C@H]1O | 0.0 |
| C=C(S)CC(O)C(C)=O | 0.5 ± 0.6 |
| C[C@@H]1OCC(=S)C[C@H]1O | 2.0 ± 0.6 |
| C=CC(O)CC(=S)CO | 15.3 ± 0.6 |
| C=C(S)COC(C)C=O | 17.2 ± 0.6 |

---

| isomer | energy |
|---|---|
| C/C(C#CCN)=C\C=O | 0.0 |
| C=C(C#CCN)CC=O | 4.2 ± 0.6 |
| CC1=CCO/C1=C1/CN1 | 7.1 ± 0.6 |
| CC(=C=C1CN1)CC=O | 25.2 ± 0.6 |
| C=C1CC(O)/C1=C1/CN1 | 26.3 ± 0.6 |
| CC(=C=C1CN1)/C=C/O | 29.4 ± 0.6 |
| C=COC1(C#CC)CN1 | 30.3 ± 0.6 |

---

| isomer | energy |
|---|---|
| O=C(O)CC(=O)Oc1cccs1 | 0.0 |
| O=C(C=C(O)O)Oc1cccs1 | 6.8 ± 0.8 |
| O=C(O)/C=C(\O)Oc1cccs1 | 8.7 ± 0.8 |
| O=C1C=C(O)O[C@@H]2C=CS[C@H]2O1 | 29.9 ± 0.9 |

---

| isomer | energy |
|---|---|
| CC1=C(C(C)N)CNC1 | 0.0 |
| C[C@@H]1CNC[C@@]12N[C@H]2C | 12.5 ± 0.6 |
| C[C@@H]1[C@@H]2NC[C@]12[C@@H](C)N | 30.0 ± 0.6 |
| C[C@@H](N)[C@@H]1[C@@H]2NC[C@]12C | 30.9 ± 0.6 |
| CC1=C(C(C)N)[CH-][NH2+]C1 | 49.2 ± 0.6 |

---

| isomer | energy |
|---|---|
| N#CCOC(=O)CC(=O)O | 0.0 |
| N#CCO/C(O)=C/C(=O)O | 8.8 ± 0.7 |
| N#CCO/C(O)=C\C(=O)O | 20.6 ± 0.7 |
| N=C1COC(=O)C=C(O)O1 | 23.9 ± 0.7 |
| O=C1CC(O)(O)N=C=CO1 | 54.0 ± 0.7 |

---

| isomer | energy |
|---|---|
| C=NCOC=O | 0.0 |
| C1OC2CN1O2 | 59.4 ± 0.4 |
| ON1C[C]OC1 | 81.4 ± 0.4 |